Computed reactions, easiest found (electronic energies, gas phase; products apart; closed-shell steps only; from a machine-learned potential, ±0.03 eV)

**CC(=N)CC1(C)NP1C**

| product | barrier (eV) | reaction energy (eV) | kind |
|---|---|---|---|
| C/C(N)=C/C1(C)NP1C | 2.66 | -0.10 |  |
| CP/N=C(\C)CC(C)=N | 2.75 | -0.25 |  |
| C/C(N)=C\C1(C)NP1C | 2.85 | +0.13 | [1,3] hydrogen shift |
| CC(=N)/C=C(\C)P(C)N | 3.04 | -0.41 |  |
| C=C(CC(C)=N)P(C)N | 3.53 | -0.43 |  |
| C.CP1NC1(C)CC#N | 4.45 | +0.21 | loss of methane |


**C=C1N[C@@]2(C)CS[C@@]2(F)O1**

| product | barrier (eV) | reaction energy (eV) | kind |
|---|---|---|---|
| C=C1NC(C)(C(=O)F)CS1 | 2.33 | -0.90 |  |
| CC1=N[C@@]2(C)CS[C@@]2(F)O1 | 2.67 | -0.69 | [1,3] hydrogen shift |
| C=C1NC(C)=C(F)O1.C=S | 2.70 | +1.76 | retro-[2+2] cycloaddition |
| C=C(C)NC(=C)OC(F)=S | 2.97 | +0.77 |  |
| C=C1CSC1(F)OC(C)=N | 3.05 | +0.34 |  |
| CC(=N)OC1(F)SC=C1C | 3.11 | +0.55 |  |
| C=C(N)OC1(F)SCC1=C | 3.52 | +0.94 |  |
| C=C1N=C(C)C(F)(SC)O1 | 3.80 | -0.21 |  |
| C=C1N=C(C)CSC(F)O1 | 4.30 | +0.35 |  |